Calculated start, saddle point and product (gas phase, no zero-point energy; from a machine-learned potential, ±0.6 kcal/mol)

CC1(F)CCC1(F)F → C=C1CCC1(F)F.F (loss of hydrogen fluoride)

Reactant (Å):
C 0.2 -1.7 -0.8
C 0.2 -0.2 -0.5
F 0.6 0.5 -1.7
C 1.0 0.4 0.6
C -0.1 1.5 0.9
C -1.0 0.5 0.1
F -1.9 1.0 -0.8
F -1.7 -0.3 0.9
H 0.9 -2.2 -0.1
H 0.5 -1.9 -1.8
H -0.8 -2.1 -0.6
H 2.0 0.8 0.3
H 1.1 -0.2 1.5
H 0.1 2.4 0.3
H -0.4 1.7 1.9

Transition state (Å), 62.3 kcal/mol above it:
C 0.2 -1.7 -0.8
C 0.1 -0.5 -0.1
F 0.6 0.5 -1.8
C 1.0 0.3 0.8
C -0.1 1.5 0.8
C -1.1 0.4 0.2
F -1.9 0.8 -0.7
F -1.8 -0.2 1.2
H 1.1 -2.3 -0.6
H 0.5 -0.8 -1.7
H -0.7 -2.2 -1.1
H 2.0 0.6 0.4
H 1.1 -0.2 1.8
H 0.1 2.2 0.1
H -0.4 1.9 1.8

Product (Å), at 12.0 kcal/mol:
C 0.1 -1.7 -0.7
C 0.0 -0.7 0.1
F 1.2 0.8 -2.4
C 1.0 0.2 0.9
C -0.1 1.3 0.9
C -1.1 0.3 0.4
F -1.9 0.6 -0.6
F -2.0 -0.2 1.4
H 1.1 -2.3 -0.8
H 0.7 0.1 -2.0
H -0.7 -2.1 -1.2
H 1.9 0.5 0.4
H 1.2 -0.2 1.9
H 0.0 2.1 0.1
H -0.4 1.8 1.8

Changing bonds at start, saddle and product (Å; atoms numbered as listed): C1–H10 1.09, 1.29, 2.30; C2–F3 1.39, 1.97, 3.09; F3–H10 2.36, 1.32, 0.92